[4+2] cycloaddition, calculated (gas phase, no zero-point energy; relative to separate molecules; ±0.7 kcal/mol)

reaction energy, barrier in kcal/mol
- C#N.N#C/C=C/CO → OCC1C=C=NC=N1: 30.6, 45.6
- C#C/C=C/C#N.C=CC=C → C#C[C@H]1C=C=NC[C@H]1C=C: 23.7, 44.5
- N#C/C=C\CC#N.c1cc[nH]c1 → N#CC[C@H]1C=C=N[C@@H]2NC=C[C@H]12: 35.1, 46.2
- C/C=C\C#N.C=CC(=C)OC → COC1=CC[C@H](C#N)[C@H](C)C1: -43.0, 23.3
- C#N.N#C/C=C/c1ccco1 → C1=CC(c2ccco2)N=CN=1: 38.1, 51.1
- C=[N+](C)[O-].N#C/C=C\C(F)F → C[N+]1([O-])CN=C=CC1C(F)F: 43.1, 52.7
- C#N.CN(C)/C=C/C#N → CN(C)C1C=C=NC=N1: 38.9, 47.8
- C1=CCC=C1.N#C/C=C\Cl → N#C[C@H]1[C@@H](Cl)[C@H]2C=C[C@@H]1C2: -28.9, 16.0
- C#N.CS(=O)(=O)/C=C\C#N → CS1(=O)=CC(C#N)N=CO1: 23.9, 44.2
- C=CC#N.c1cc[nH]c1 → C1=CC[C@H]2C=CN[C@H]2N=1: 34.4, 45.7